Computed barriers for different R in [R]CCO (electronic energies, gas phase; closed-shell steps only; lowest routes found; ±0.3 kcal/mol)

R = isopropenyl: C=C(C)CCO → C=C(C)C(C)O

R,barrier / kcal/mol,reaction energy / kcal/mol
chloromethyl,102.9,-4.0
acetoxy,78.4,-11.4
isopropenyl,101.5,-1.9
methyl,99.8,-3.8
fluoro,82.3,-12.0